Isomers by computed energy, kJ/mol (electronic energies, gas phase; best shapes found; ±2 kJ/mol)

C=CC(F)NC=N  0
F[C@@H]1CC[C@@H]2NN12  107
NN/C=C\C=C\F  133
F/C=C/CC1NN1  167

CC(=O)C(C)CS  0
CCC(S)C(C)=O  0
CC[C@@H]1S[C@]1(C)O  36
CC/C(S)=C(/C)O  43
C=C(O)C(S)CC  50

N/N=C/C[SiH2][SiH2]Br  0
N/N=C/C[SiH]([SiH3])Br  8
N/N=C(\Br)C[SiH2][SiH3]  129
NN/C(Br)=C\[SiH2][SiH3]  186

NSCOC1=NCCC1  0
C=C(/N=C/C)OCSN  104
C=C(OCSN)N1CC1  191
C/C(OCSN)=[N+]1\[CH-]C1  366

CS/C=C\Br  0
C=C(Br)SC  0
[CH2-]/[S+]=C/CBr  132
CS[C]CBr  157

CC1CN=CC1=O  0
C/C(C=O)=C/C=N  59
C[C@@H]1C(=O)[C@@H]2N[C@H]12  144
C/C=C\NC=C=O  146
C=C[C@H]1N[C@H]1C=O  148